Calculated reaction path (electronic energies, gas phase; ±3 kJ/mol)

BC(C)SC(=N)NC=C → BC(C)SC#N.CC=N

Start (Å)
B -0.850 3.125 -0.687
C -0.686 1.610 -0.355
C -1.866 0.946 0.348
S -0.143 0.697 -1.826
C 0.219 -0.907 -1.160
N -0.249 -1.925 -1.763
N 1.023 -0.885 -0.033
C 1.313 -2.010 0.730
C 2.366 -2.123 1.542
H -0.273 3.627 -1.597
H -1.513 3.794 0.042
H 0.161 1.673 0.353
H -1.615 -0.062 0.677
H -2.716 0.874 -0.328
H -2.162 1.531 1.218
H 0.149 -2.788 -1.393
H 1.604 -0.073 0.087
H 0.577 -2.798 0.654
H 3.112 -1.345 1.620
H 2.482 -3.006 2.146

Saddle point (Å), 191 kJ/mol above the start
B -1.205 3.007 -0.846
C -0.875 1.536 -0.465
C -1.989 0.717 0.174
S -0.095 0.685 -1.858
C 0.579 -0.720 -1.149
N 0.941 -1.826 -1.451
N 1.159 -0.213 0.776
C 1.153 -1.444 1.275
C 2.033 -2.445 0.873
H -0.684 3.551 -1.766
H -1.951 3.612 -0.142
H -0.076 1.670 0.284
H -1.598 -0.224 0.558
H -2.776 0.497 -0.545
H -2.423 1.274 1.004
H 1.438 -2.383 -0.463
H 2.084 -0.020 0.388
H 0.246 -1.735 1.796
H 3.018 -2.157 0.521
H 1.953 -3.432 1.309

Product (Å), 1 kJ/mol from the start
B -1.331 2.731 -0.740
C -1.092 1.196 -0.675
C -2.245 0.338 -0.170
S -0.407 0.616 -2.262
C -0.008 -0.973 -1.848
N 0.270 -2.069 -1.575
N 1.555 0.334 1.065
C 1.396 -0.921 1.202
C 2.448 -1.978 1.143
H -0.823 3.411 -1.572
H -1.990 3.226 0.118
H -0.253 1.149 0.046
H -1.946 -0.702 -0.052
H -3.088 0.370 -0.859
H -2.577 0.714 0.797
H 2.207 -2.676 0.340
H 2.540 0.551 0.911
H 0.378 -1.272 1.365
H 3.432 -1.550 0.966
H 2.466 -2.545 2.074

Changing bonds at start, saddle and product (Å; atoms numbered as listed): C5–N7 1.38, 2.07, 3.56; N6–H16 1.02, 1.24, 2.79; C9–H16 3.74, 1.46, 1.09